Calculated relative energies of isomers, kcal/mol (gas phase, electronic energies; best shapes found; from a machine-learned potential)

O=C/N=C\SSNO  0.0
O/C=N\C1ONSS1  0.2 ± 0.6
O=C/N=C/SSNO  2.5 ± 0.6

---

C[C@@H]1C[C@@H](N)O[SiH2]1  0.0
CC(CC=N)[SiH2]O  2.9 ± 0.5
CC(C)[SiH2]OC=N  4.5 ± 0.5
CC(/C=C/N)[SiH2]O  6.9 ± 0.5
CC([SiH3])CC(N)=O  18.5 ± 0.5
CC(=[SiH2])CC(N)O  64.8 ± 0.5

---

C=C(O)C[C@@H](Cl)[C@@H](C)N=P  0.0
C=C1C[C@@H](Cl)[C@@H](C)N(P)O1  27.4 ± 0.7
C=C([O-])C[C@@H](Cl)[C@@H](C)[N+]#[PH2]  47.6 ± 2.1

---

O=C(S)CCCC(=O)S  0.0
O=C(S)CCCC(O)=S  3.0 ± 0.6
OC(=S)CCCC(O)=S  4.9 ± 0.6
OC1(S)CCCC(=S)O1  12.9 ± 0.6
O=C(S)CC/C=C(/O)S  17.4 ± 0.6

---

C=CC1=C(C)CCC1=N  0.0
C/C=C1\C(=N)CC=C1C  0.3 ± 0.6
C=CC1=C(N)CC=C1C  3.7 ± 0.6
C=CC1=C(C)CC=C1N  5.1 ± 0.6

---

CCCC(CC)CNC=O  0.0
CCCC1(CC)CNCO1  14.3 ± 0.7
C=NCC(O)(CC)CCC  21.5 ± 0.7
CCC/C(=C\NCO)CC  23.6 ± 0.7
C/C=C(/CCC)OCNC  32.8 ± 0.7

---

CC1=CN=CC1=C=N  0.0
CC1=CN=C=CC1=N  32.1 ± 0.6
C=C1C=N[C]C=C1N  38.7 ± 2.1
C#C/N=C\C(C)=C=N  44.3 ± 0.6
CC1C=NC#CC1=N  59.8 ± 0.6

---

FCN1C=NCC(C=S)C1  0.0
FCN1C=NC/C(=C\S)C1  0.8 ± 0.7
FCN1C=N[C@@H]2[C@H](S)[C@@H]2C1  8.3 ± 0.7
C=NC1SC=CCN1CF  13.9 ± 0.7
FCN1C=[N+]=CC(C[S-])C1  36.9 ± 2.1

---

CC1=NC(=N)NC1  0.0
C/C(=C/N)N=C=N  19.1 ± 0.5
C/C(C=N)=N/C=N  26.0 ± 0.5

---

C=C/C(=C\C(=O)NC)CC  0.0
C=C=C(CC)CC(=O)NC  13.4 ± 0.7
C=C=C(/C=C(\O)NC)CC  31.7 ± 0.7
C=C=C(/C=C(\[O-])[NH2+]C)CC  52.4 ± 0.7